Loss of water, calculated reaction energy (gas phase, no zero-point energy; products apart; closed-shell steps only; from a machine-learned potential)

reaction energy in kJ/mol
- C#CCC(O)C#CC → C#CCC=C=C=C.O: 98 ± 1
- OCCOc1ccccc1 → C=COc1ccccc1.O: 50 ± 2
- CC(O)CN → CCC=N.O: 43 ± 1
- OC(C[SiH3])CCl → O.[SiH3]/C=C/CCl: 66 ± 2
- CC(=O)NC(O)COC(F)(F)F → CC(=O)/N=C/COC(F)(F)F.O: 109 ± 4
- CC(O)CCO → C=CC(C)O.O: 57 ± 1
- N#CC(O)CF → N#C/C=C/F.O: 38 ± 2
- O=CC(O)CC(F)F → O.O=C=CCC(F)F: 55 ± 2
- CC[C@@](O)(OP)[C@@H](C)N → C/C=C(/OP)C(C)N.O: 100 ± 3
- OCCCc1ccccc1 → C=CCc1ccccc1.O: 50 ± 2